Calculated barriers for different R in [R]C(=C)C with pyridine (addition) (electronic energies, gas phase; relative to separate molecules; lowest routes found; ±3 kJ/mol)

R = fluoro: C=C(C)F.c1ccncc1 → C=C(F)CC1CC=CC=N1

R,barrier / kJ/mol,reaction energy / kJ/mol
dihydroxyboryl,217,11
mercapto,202,37
H,217,36
ethynyl,206,36
fluoro,218,37